Calculated barriers (gas phase, no zero-point energy; relative to separate molecules; closed-shell steps only; from a machine-learned potential)

reaction, barrier (kcal/mol)
C=CC(F)=C=C(C)OC>>CO/C(C)=C1\CC=C1F,38.2 ± 0.7
C=CC(F)=C=C(C)OC>>C=C(OC)C1=C(F)C1C,54.6 ± 0.7
C=CC(F)=C=C(C)OC>>C=CC(F)C#CC.C=O,56.9 ± 0.7
C=CC(F)=C=C(C)OC>>C=C/C(F)=C\C(=C)OC,65.2 ± 0.6
C=CC(F)=C=C(C)OC>>CC/C=C(/F)C#COC,81.7 ± 0.6
CC1([SiH3])COCO1>>C=C(C)OCO[SiH3],53.4 ± 0.5
CC1([SiH3])COCO1>>CC1COCO[SiH2]1,54.7 ± 0.5
CC1([SiH3])COCO1>>C=C([SiH3])COCO,61.4 ± 0.5
CC1([SiH3])COCO1>>CC1([SiH2-])COC[OH+]1,65.5 ± 0.5
CC1([SiH3])COCO1>>C/C([SiH3])=C\OCO,77.1 ± 0.5
C=C(N)C(=O)OP>>CC1(N)POC1=O,44.8 ± 0.5
C=C(N)C(=O)OP>>NC(=C=O)C[PH2]=O,45.8 ± 0.6
C=C(N)C(=O)OP>>C=C(N)C1(O)OP1,55.9 ± 0.5
C=C(N)C(=O)OP>>C=C1NC1(O)OP,69.6 ± 0.5
C=C(N)C(=O)OP>>CC(=N)C(=O)OP,69.8 ± 0.5
C=C(N)C(=O)OP>>C=C=N.OP.[C-]#[O+],73.7 ± 0.5
C=C(N)C(=O)OP>>NC1=CC1(O)OP,84.2 ± 0.5
C/C=C(/S)CC(=O)[SiH3]>>C=C[C@@]1(S)C[C@]1(O)[SiH3],39.1 ± 0.6
C/C=C(/S)CC(=O)[SiH3]>>C=C(O)[SiH3].CC=C=S,42.2 ± 0.6
C/C=C(/S)CC(=O)[SiH3]>>C/C=C1\CC(O)([SiH3])S1,42.8 ± 2.1
C/C=C(/S)CC(=O)[SiH3]>>CCC(=S)CC(=O)[SiH3],57.9 ± 0.6
C/C=C(/S)CC(=O)[SiH3]>>C/C=C(/S)CC(O)=[SiH2],60.1 ± 0.6
BrN=C1CC1.S=C1CC=NP1>>S=C1CC(N(Br)C2CC2)N=P1,16.1 ± 0.8
BrN=C1CC1.S=C1CC=NP1>>BrN(Sc1ccn[pH]1)C1CC1,27.8 ± 0.8
BrN=C1CC1.S=C1CC=NP1>>S=C1CC(N(Br)C2=CC2)NP1,36.2 ± 0.8
C#CC[C@@H]1CC[C@@H](C(C)C)C1=O>>C#C/C=C/CCC(C=O)C(C)C,81.1 ± 0.5
C#CC[C@@H]1CC[C@@H](C(C)C)C1=O>>C#CCCCCC(=C=O)C(C)C,81.5 ± 0.5